Lowest calculated barriers found (electronic energies, gas phase)

C=C/C=C(/CCl)C(=O)CN
→ NCC1=C(CCl)C=CCO1: energy change 0 ± 1 kcal/mol, barrier 24 ± 1 kcal/mol
→ C/C=C\C(CCl)=C(\[O-])C=[NH2+]: energy change 15 ± 1 kcal/mol, barrier 43 ± 1 kcal/mol
→ NCC1=C(CCl)[C@@H]2C[C@@H]2O1: energy change 10 ± 1 kcal/mol, barrier 56 ± 2 kcal/mol
→ C/C=C\C(=C/Cl)C(=O)CN: energy change 1 ± 1 kcal/mol, barrier 73 ± 2 kcal/mol
C=C/C=C(\C(=O)SC)C1CCC1
→ C[S+]1CC=CC(C2CCC2)=C1[O-]: energy change 23 ± 1 kcal/mol, barrier 33 ± 1 kcal/mol
C=C/C=C(\C=O)C1CO1
→ C1=CC(C2CO2)=COC1: energy change 0 ± 1 kcal/mol, barrier 26 ± 1 kcal/mol
→ C/C=C\C(=C=O)C1CO1: energy change 3 ± 1 kcal/mol, barrier 34 ± 1 kcal/mol
→ C=C=C/C(=C\O)C1CO1: energy change 21 ± 1 kcal/mol, barrier 45 ± 1 kcal/mol
→ C1=C[C@@]2([C@@H]3CO3)O[C@H]2C1: energy change 9 ± 1 kcal/mol, barrier 47 ± 1 kcal/mol
→ O=C1CC=C[C@@H]1[C@H]1CO1: energy change -17 ± 1 kcal/mol, barrier 48 ± 1 kcal/mol
→ C=CC/C(C=O)=C\C=O: energy change -19 ± 1 kcal/mol, barrier 51 ± 2 kcal/mol
→ C=C/C=C(\C=O)[CH-][O+]=C: energy change 37 ± 2 kcal/mol, barrier 57 ± 2 kcal/mol
→ C1=C([C@@H]2CO2)[C@H]2C[C@H]2O1: energy change 12 ± 1 kcal/mol, barrier 59 ± 2 kcal/mol
C=C/C=C(/C#N)C=O
→ N#CC1=COCC=C1: energy change -5 ± 1 kcal/mol, barrier 19 ± 1 kcal/mol
→ C/C=C\C(=C=O)C#N: energy change 1 ± 1 kcal/mol, barrier 32 ± 1 kcal/mol
→ N#CC1(C=O)C=CC1: energy change 13 ± 1 kcal/mol, barrier 39 ± 1 kcal/mol
→ N#C[C@@]12C=CC[C@@H]1O2: energy change 9 ± 1 kcal/mol, barrier 49 ± 2 kcal/mol
→ N#CC1C=CCC1=O: energy change -17 ± 1 kcal/mol, barrier 50 ± 2 kcal/mol